Computed reactions, easiest found (gas phase, no zero-point energy; products apart; ±3 kJ/mol)

reaction, barrier, reaction energy (kJ/mol)
CS(=O)(=O)C(O)CC=O >> C=CO.CS(=O)(=O)C=O  165  134
CS(=O)(=O)C(O)CC=O >> CS(=O)O.O=C/C=C/O  189  93
CS(=O)(=O)C(O)CC=O >> C=S1(=O)OC(O)CC1O  213  171
CS(=O)(=O)C(O)CC=O >> CS(=O)(=O)[C@@H]1C[C@@H](O)O1  219  48
CS(=O)(=O)C(O)CC=O >> CS1(=O)=C(O)CC(O)O1  260  220
CS(=O)(=O)C(O)CC=O >> CS(=O)(O)=C(O)CC=O  297  223
O=CCC(O)C(F)(F)F >> C=CO.O=CC(F)(F)F  179  138
O=CCC(O)C(F)(F)F >> O[C@@H]1C[C@@H](C(F)(F)F)O1  230  51
O=CCC(O)C(F)(F)F >> O.O=C/C=C/C(F)(F)F  283  62
O=CCC(O)C(F)(F)F >> O/C=C/C(O)C(F)(F)F  294  39
O=CCC(O)C(F)(F)F >> O/C=C\C(O)C(F)(F)F  301  29
O=CCC(O)C(F)(F)F >> F.O=CCC(O)=C(F)F  344  134
O=CCC(O)C(F)(F)F >> CC=O.O=CC(F)(F)F  413  99